Computed reactions and their energies (electronic energies, gas phase; reactants and products apart; ±0.7 kcal/mol)

reactant: CNN=C=C=C(F)C(N)O
product: C=N.N#C/C=C(\F)C(N)O
reaction energy: -38.1 kcal/mol

reactant: CNN=C=C=C(F)C(N)O
product: C=N.N#C/C=C(/F)C(N)O
reaction energy: -37.0 kcal/mol

reactant: CNN=C=C=C(F)C(N)O
product: CNN=C=C=C(F)C=O.N
reaction energy: +9.8 kcal/mol

reactant: CNN=C=C=C(F)C(N)O
product: C/N=N/[C]/C=C(/F)C(N)O
reaction energy: -3.0 kcal/mol

reactant: CNN=C=C=C(F)C(N)O
product: CNN=C=C=C(F)C=N.O
reaction energy: +10.1 kcal/mol

reactant: CNN=C=C=C(F)C(N)O
product: CNN=C=C=CF.NC=O
reaction energy: +2.7 kcal/mol

---

reactant: C/C=C1/CCS1.C=C(O)N(F)Br
product: C[C@H](CC(=O)N(F)Br)[C@H]1CCS1
reaction energy: -38.6 kcal/mol

reactant: C/C=C1/CCS1.C=C(O)N(F)Br
product: C[C@H](C1=CCS1)[C@@](C)(O)N(F)Br
reaction energy: -27.5 kcal/mol